Computed reactions, easiest found (gas phase, electronic energies; reactants and products apart; closed-shell steps only)

Start: C=C(F)N=C=O.C=C([SiH3])C#N
- N#CC1([SiH3])CCC(F)=NC1=O: energy change -34.7 ± 0.8 kcal/mol   barrier 21.2 ± 0.8 kcal/mol  ([4+2] cycloaddition)
- N#CC1([SiH3])CC(=O)N=C(F)C1: energy change -32.5 ± 0.8 kcal/mol   barrier 24.8 ± 0.8 kcal/mol  ([4+2] cycloaddition)
- C=C([SiH3])C1=NC(=O)N=C(F)C1: energy change -22.9 ± 0.8 kcal/mol   barrier 25.9 ± 0.8 kcal/mol  ([4+2] cycloaddition)
- C=C(C#N)[SiH2]C/C(F)=N\C=O: energy change -23.8 ± 0.8 kcal/mol   barrier 29.5 ± 0.8 kcal/mol  (addition)
- CC(F)(CC(=[SiH2])C#N)N=C=O: energy change -14.3 ± 0.8 kcal/mol   barrier 43.4 ± 0.8 kcal/mol  (addition)
- C=C(F)N1CC([SiH3])=C=NC1=O: energy change 25.6 ± 0.8 kcal/mol   barrier 51.8 ± 0.8 kcal/mol  ([4+2] cycloaddition)

Start: CNN(C#CC#CF)SF
- C=N.FC#CC=C=NSF: energy change -8.8 ± 0.7 kcal/mol   barrier 38.7 ± 0.7 kcal/mol
- CN/N=S(/F)C#CC#CF: energy change 15.5 ± 0.7 kcal/mol   barrier 70.0 ± 0.7 kcal/mol  ([1,2] shift of a group)
- CN1C(=C=C=CF)N1SF: energy change -0.5 ± 0.7 kcal/mol   barrier 75.4 ± 0.7 kcal/mol

Start: CC1OCCS1.CO[SiH2]N
- CCSCCO[SiH](N)OC: energy change -46.0 ± 0.7 kcal/mol   barrier 60.6 ± 0.7 kcal/mol
- CCS[C@@H](C)O[Si@@H](N)OC: energy change -48.9 ± 0.7 kcal/mol   barrier 66.4 ± 0.7 kcal/mol
- CCS[C@@H](C)O[Si@H](N)OC: energy change -49.9 ± 0.7 kcal/mol   barrier 71.5 ± 0.7 kcal/mol
- CO[Si@@H](N)[C@@H]1CO[C@H](C)S1.[H][H]: energy change 3.1 ± 0.7 kcal/mol   barrier 72.1 ± 0.7 kcal/mol
- CCO[C@@H](C)S[Si@H](N)OC: energy change -30.3 ± 0.7 kcal/mol   barrier 76.5 ± 0.7 kcal/mol
- CCO[C@@H](C)S[Si@@H](N)OC: energy change -31.9 ± 0.7 kcal/mol   barrier 81.5 ± 0.7 kcal/mol
- CCC1OCCS1.N[SiH2]O: energy change -13.3 ± 0.7 kcal/mol   barrier 99.5 ± 0.7 kcal/mol

Start: CC1=C2OC(C1)OP2
- C[C@@]12[C]O[C@@H](C1)OP2: energy change -3.2 ± 0.6 kcal/mol   barrier 12.9 ± 0.6 kcal/mol  ([1,2] shift of a group)
- CC1=C=POC(O)C1: energy change -14.1 ± 0.6 kcal/mol   barrier 50.3 ± 0.6 kcal/mol

Start: O=C=C=C1N=NCO1
- C=[O+][C-]=C=C=O.N#N: energy change 36.0 ± 2.1 kcal/mol   barrier 41.0 ± 0.6 kcal/mol  (retro-[3+2] cycloaddition)
- [O-]C#Cc1n[nH+]co1: energy change 1.0 ± 0.6 kcal/mol   barrier 51.1 ± 0.6 kcal/mol  ([1,2] hydrogen shift)
- O=C1C#CN=NCO1: energy change 44.6 ± 0.6 kcal/mol   barrier 72.4 ± 0.6 kcal/mol  ([1,3] shift of a group)
- O=C=Cc1nnco1: energy change -34.4 ± 0.6 kcal/mol   barrier 78.3 ± 0.6 kcal/mol  ([1,5] hydrogen shift)
- O=C=C=C=N/N=C\O: energy change -0.2 ± 0.6 kcal/mol   barrier 80.7 ± 0.8 kcal/mol

Start: NC(=O)OC1=CN1
- N=C=COC(N)=O: energy change -46.3 ± 0.5 kcal/mol   barrier 8.2 ± 0.5 kcal/mol
- N=C=O.O=C1CN1: energy change -30.3 ± 0.5 kcal/mol   barrier 32.8 ± 0.5 kcal/mol  (loss of isocyanic acid)
- NC(=O)NC=C=O: energy change -61.5 ± 0.5 kcal/mol   barrier 37.3 ± 0.5 kcal/mol
- N=C=O.OC1=CN1: energy change 16.2 ± 0.5 kcal/mol   barrier 48.1 ± 0.5 kcal/mol  (loss of isocyanic acid)
- N=C(O)OC1=CN1: energy change 18.4 ± 0.5 kcal/mol   barrier 54.6 ± 0.5 kcal/mol  ([1,3] hydrogen shift)

Start: C=CP(C)CP
- C/C=P\C.C=P: energy change 28.4 ± 0.4 kcal/mol   barrier 37.3 ± 0.4 kcal/mol
- CP1CCPC1: energy change -24.8 ± 0.4 kcal/mol   barrier 70.1 ± 0.4 kcal/mol
- C/C=P(\C)=C/P: energy change 28.9 ± 0.4 kcal/mol   barrier 74.4 ± 2.1 kcal/mol  ([1,4] hydrogen shift)

Start: CC#CC=C=CCC(=O)O
- C/C=C1C=C\1/C=C/C(=O)O: energy change 7.6 ± 0.4 kcal/mol   barrier 49.9 ± 0.4 kcal/mol
- CC1=C=CC2=CCC1(O)O2: energy change 54.0 ± 0.4 kcal/mol   barrier 78.2 ± 0.5 kcal/mol
- CC#C/C=C1/CCC(=O)O1: energy change -23.4 ± 0.4 kcal/mol   barrier 81.0 ± 0.4 kcal/mol
- CC#CCc1ccc(O)o1: energy change -8.9 ± 0.4 kcal/mol   barrier 81.4 ± 2.0 kcal/mol